Reactions found by calculation (gas phase, electronic energies; products apart; closed-shell steps only; machine-learned potential)

C=C1C[C@:1]([NH2:2])([OH:3])[C@@H]1O → C=C1C[C:1](=[O:3])C1O.[NH3:2] (loss of ammonia): broken C1–N2, O3–H4; formed N2–H4; ΔE 13 ± 1 kcal/mol, barrier 39 ± 1 kcal/mol

N[C@@:3]1([OH:4])[C@H](O)C(=[CH2:1])[CH2:2]1 → N[C:3](C(O)C([CH3:1])=[CH2:2])=[O:4] (rearrangement): broken C2–C3, O4–H5; formed C1–H5; ΔE -32 ± 1 kcal/mol, barrier 41 ± 1 kcal/mol

C=C1C[C@:1]([NH2:2])([OH:3])[C@@H]1O → C=C1C[C:1](=[NH:2])C1O.[OH2:3] (loss of water): broken C1–O3, N2–H4; formed O3–H4; ΔE 17 ± 1 kcal/mol, barrier 59 ± 1 kcal/mol


Br[C@H:3]1CC[C@@H:2]1C=[O:1] → Br[CH:3]1CC[CH:2]=C[O:1]1 ([1,3] shift of a group): broken C2–C3; formed O1–C3; ΔE -10 ± 1 kcal/mol, barrier 56 ± 2 kcal/mol

O=C[C@H]1C[CH2:1][C@@H:2]1[Br:3] → O=CC1C[CH:1]=[CH:2]1.[BrH:3] (loss of hydrogen bromide): broken C1–H4, C2–Br3; formed Br3–H4; ΔE 26 ± 1 kcal/mol, barrier 61 ± 1 kcal/mol

Br[C@@H]1[C@@H:2](C=[O:1])[CH2:3][CH2:4]1 → BrC(/[CH:2]=C\[OH:1])[CH:4]=[CH2:3] (rearrangement): broken C2–C3, C4–H5; formed O1–H5; ΔE 5 ± 1 kcal/mol, barrier 62 ± 2 kcal/mol

C(=[O:1])[C@H:2]1C[CH2:3][C@@H:4]1[Br:5] → C(/[OH:1])=[C:2]1\C[CH:3]=[CH:4]1.[BrH:5] (loss of hydrogen bromide): broken C2–H6, C3–H7, C4–Br5; formed O1–H7, Br5–H6; ΔE 33 ± 1 kcal/mol, barrier 69 ± 1 kcal/mol

Br[C@H]1CC[C@@H:2]1C=[O:1] → BrC1CC/[C:2]1=C\[OH:1] ([1,3] hydrogen shift): broken C2–H3; formed O1–H3; ΔE 9 ± 1 kcal/mol, barrier 72 ± 1 kcal/mol


NCCN[CH:1]1[S:2][CH2:3]N[S:4]1 → NCCN[CH:1]=[S:2].[NH+](=[CH2:3])[S-:4] (retro-[3+2] cycloaddition): broken C1–S4, S2–C3; ΔE 25 ± 1 kcal/mol, barrier 25 ± 1 kcal/mol

NCC[NH:1][CH:2]1SNC[S:3]1 → NCC/[N:1]=[CH:2]/SNC[SH:3] (rearrangement): broken N1–H4, C2–S3; formed S3–H4; ΔE 13 ± 1 kcal/mol, barrier 50 ± 1 kcal/mol

NCC[NH:1][CH:2]1SNC[S:3]1 → NCC/[N:1]=[CH:2]\SNC[SH:3] (rearrangement): broken N1–H4, C2–S3; formed S3–H4; ΔE 12 ± 1 kcal/mol, barrier 53 ± 1 kcal/mol

NCCNC1[S:1][CH2:2][NH:3][S:4]1 → NCCNC1[S:1][S:4]1.[CH2:2]=[NH:3] (fragmentation): broken S1–C2, N3–S4; formed S1–S4; ΔE 24 ± 1 kcal/mol, barrier 69 ± 2 kcal/mol

C1NSC(N[CH2:3][CH2:2][NH2:1])S1 → C1NSC(N[CH:3]=[CH2:2])S1.[NH3:1] (loss of ammonia): broken N1–C2, C3–H4; formed N1–H4; ΔE 11 ± 1 kcal/mol, barrier 75 ± 1 kcal/mol